[1,3] hydrogen shift, calculated barrier and reaction energy (electronic energies, gas phase; closed-shell steps only)

barrier, reaction energy in kJ/mol
CCC(C)C(=O)CNCF → CCC(C)/C(O)=C\NCF: 284 ± 3, 49 ± 3
CC/C(C)=N/C(C)C → C/C=C(\C)NC(C)C: 272 ± 2, 20 ± 2
N=CC(=S)C(N)=O → N=C=C(S)C(N)=O: 267 ± 9, 17 ± 2
CO/N=C/NB(C)N → CON/C=N/B(C)N: 229 ± 2, 68 ± 2
NC1=C=C(CO)N=C1 → NC1=C/C(=C/O)N=C1: 141 ± 2, -299 ± 2
C[C@@H]1N(O)CN[C@]1(C)O → [CH2-][C@]1(O)[NH2+]CN(O)[C@H]1C: 296 ± 3, 251 ± 3